Computed reactions and their energies (gas phase, no zero-point energy; products apart; closed-shell steps only; ±2 kJ/mol)

reactant: CC(C)(O)[O:1][NH:2][PH2:3]
product: CC(C)(O)[O:1][PH2:3]=[NH:2]
bonds: broken O1-N2; formed O1-P3
reaction energy: -195 kJ/mol

reactant: C[C:1](C)([OH:2])[O:3]NP
product: C[C:1](C)=[O:2].PN[OH:3]
bonds: broken C1-O3, O2-H4; formed O3-H4
reaction energy: 55 kJ/mol

reactant: CC(C)(O)[O:1][NH:2][PH2:3]
product: CC(C)(O)[OH:1].[NH:2]=[PH:3]
bonds: broken O1-N2, P3-H4; formed O1-H4
reaction energy: -65 kJ/mol